Isomers, calculated energies in kJ/mol (electronic energies, gas phase; best shapes found)

CC1C=C(CO)OC1  0
CC1CO/C1=C/CO  77 ± 1
C=C=C(O)C(C)CO  92 ± 1
CC(C#CCO)CO  107 ± 1
CC(/C=C1\CO1)CO  133 ± 1

---

COC(C)(O)/C=N/S  0
COC1(C)CNSO1  13 ± 9
COC(C)(O)CN=S  68 ± 9

---

CC[C@@]1(C)CN[C@@](P)(CC)C1  0
CC[C@@]1(C)CC[C@](P)(NC)C1  9 ± 3
C=C(CC)CC(P)(CC)NC  85 ± 3

---

CPC#C/N=C(\Br)C1CCO1  0
C/P=C/[C]/N=C(/Br)C1CCO1  75 ± 3
C[PH]#CC#[N+]/C(Br)=C\CC[O-]  200 ± 9

---

BrC1=C=CC[SiH2]O1  0
O=C(Br)C#CC[SiH3]  36 ± 2
O=C=C=C(Br)C[SiH3]  53 ± 2
C=C=C=C(Br)O[SiH3]  55 ± 2
O=C1C(Br)=C1C[SiH3]  89 ± 2
OC(Br)=C=C=C[SiH3]  130 ± 2

---

FC1(Cl)CCOCO1  0
C[C@@H]1OCO[C@]1(F)Cl  11 ± 2
C=CC(F)(Cl)OCO  58 ± 2